Loss of acetaldehyde, calculated reaction energy (gas phase, electronic energies; products apart; closed-shell steps only; from a machine-learned potential)

(reaction energy; kJ/mol)
- COCN(C)C(C)O → CC=O.CNCOC: +48 ± 2
- C/C=C(/C)CC(C)O → C=C(C)CC.CC=O: +67 ± 1
- C=COC1CCC1=C → C=C1C=CC1.CC=O: +33 ± 1
- C=COC(C)(OC)C(=C)C → C=C(C)C(=C)OC.CC=O: +28 ± 2
- C=C(C(C)=O)C(C)O → C=C=C(C)O.CC=O: +178 ± 1
- C=COC(C)Br → C=CBr.CC=O: +52 ± 2
- CCCC(C)(CC)C(C)=O → C/C=C(/C)CCC.CC=O: +113 ± 2
- CCCC(C)(CC)C(C)=O → C=C(CC)CCC.CC=O: +118 ± 2
- C[C@H](N)[C@H]([SiH3])[C@@H](C)O → CC(N)C[SiH3].CC=O: +47 ± 2
- C[C@H](O)[C@@](C)(O)[C@@H](C)S → CC=O.C[C@H](O)[C@@H](C)S: +70 ± 3
- CC[C@@](Cl)(OC)[C@H](C)O → CC=O.CCC(Cl)OC: +59 ± 3
- C=C(N)/C(C)=C(/S)OCC → C=C(N)/C(C)=C/S.CC=O: +23 ± 3